Calculated reactions (electronic energies, gas phase; relative to separate molecules; closed-shell steps only; from a machine-learned potential)

Start: C=CC(C=C)CC(C)=O
1. C=C/C=C/COC(=C)C; barrier 45.4 ± 0.4 kcal/mol  ([3,3] sigmatropic shift)
2. C=CC1CCOC(=C)C1; barrier 62.8 ± 0.4 kcal/mol
3. CC(=O)CC1=CCCC1; barrier 66.2 ± 0.4 kcal/mol
4. C=CC1C=C(C)OCC1; barrier 67.2 ± 0.4 kcal/mol
5. C=CC(C=C)/C=C(/C)O; barrier 71.7 ± 0.4 kcal/mol  ([1,3] hydrogen shift)
6. C=C=O.C=CC(C)C=C; barrier 89.5 ± 0.4 kcal/mol  (loss of ketene)


Start: CCCCOC(C)OCCC
1. C=CC.CCCCOC(C)O; barrier 74.6 ± 0.4 kcal/mol  (loss of propene)
2. CC=O.CCCCOCCC; barrier 76.0 ± 0.5 kcal/mol  (loss of acetaldehyde)
3. CCCC=O.CCCOCC; barrier 85.8 ± 0.4 kcal/mol
4. CCC.CCCCOC(C)=O; barrier 91.3 ± 2.0 kcal/mol
5. CCC=O.CCCCOCC; barrier 100.6 ± 2.1 kcal/mol


Start: C#CC(=C)O.C=C1CCP1
1. C#CC(=O)CCC1CCP1; barrier 26.1 ± 0.7 kcal/mol  (addition)
2. C#CC(=O)CC1(C)CCP1; barrier 26.9 ± 0.7 kcal/mol  (addition)
3. OC1=C=CCC2(CCP2)C1; barrier 28.2 ± 0.7 kcal/mol  ([4+2] cycloaddition)
4. OC1=C=CC2(CCP2)CC1; barrier 30.4 ± 0.8 kcal/mol  ([4+2] cycloaddition)
5. C#CC(C)(O)CC1=CCP1; barrier 36.2 ± 0.8 kcal/mol  (addition)


Start: C=NN(NCl)C(C)(O)C=O
1. CC(O)(C=O)/[N+]([NH-])=N/CCl; barrier 9.9 ± 0.7 kcal/mol  ([1,4] shift of a group)
2. C/C(O)=C\O.C=N/N=N/Cl; barrier 41.2 ± 0.7 kcal/mol
3. C=NN(NCl)[C@@]1(C)O[C@H]1O; barrier 48.5 ± 0.7 kcal/mol
4. C=N/N=C(/C)O.O=CNCl; barrier 55.8 ± 0.7 kcal/mol
5. C/N=N/NCl.CC(O)=C=O; barrier 70.2 ± 2.1 kcal/mol


Start: O=C1Cc2cc1no2
1. N#CC(=O)CC=C=O; barrier 9.9 ± 0.6 kcal/mol


Start: C=CC1C(C)=C1CC
1. CC=C=C(C)/C=C\C; barrier 36.0 ± 0.4 kcal/mol
2. C=C=C(/C=C\C)CC; barrier 36.4 ± 0.4 kcal/mol
3. C=C=C(/C=C/C)CC; barrier 45.9 ± 0.3 kcal/mol
4. CC=C=C(C)/C=C/C; barrier 46.0 ± 0.3 kcal/mol
5. C=C=C(CC)CC=C; barrier 65.0 ± 2.0 kcal/mol


Start: CNC(C)=C1CCCC1
1. C=C(CCC)/C(C)=N/C; barrier 80.5 ± 0.7 kcal/mol
2. C=CCC(=C)C(C)NC; barrier 85.4 ± 2.1 kcal/mol
3. C.CN=C=C1CCCC1; barrier 102.7 ± 0.7 kcal/mol  (loss of methane)


Start: CN(C)C1=C[S+]2[BH2-]C12
1. CN(C)C1=C[BH2-][S+]=C1; barrier 18.8 ± 2.1 kcal/mol  (ring opening)


Start: O=[N+]([O-])C1C=CNC=C1
1. O=NOC1C=CC=CN1; barrier 19.7 ± 0.7 kcal/mol  ([2,3] sigmatropic shift)
2. O=NOC1C=CNC=C1; barrier 27.3 ± 0.6 kcal/mol  ([1,2] shift of a group)


Start: C=C=C1OCCC1Cl
1. C#CC1=CCCO1.Cl; barrier 48.3 ± 0.6 kcal/mol  (loss of hydrogen chloride)
2. C=C=C1C=CCO1.Cl; barrier 52.5 ± 0.6 kcal/mol  (loss of hydrogen chloride)
3. C=CC(=O)C(Cl)C=C; barrier 67.1 ± 2.1 kcal/mol
4. C=C=C1CC(Cl)CO1; barrier 72.4 ± 0.6 kcal/mol
5. C=C[C-]1[O+]=CCC1Cl; barrier 76.0 ± 0.6 kcal/mol  ([1,4] hydrogen shift)
6. CC#CC(Cl)CC=O; barrier 86.9 ± 0.6 kcal/mol


Start: CCC/N=C(\C)C(C)N
1. C=C.C=N[C@@H](C)[C@@H](C)N; barrier 60.1 ± 0.6 kcal/mol  (loss of ethylene)
2. C=C.C=N[C@@H](C)[C@H](C)N; barrier 61.0 ± 0.6 kcal/mol  (loss of ethylene)


Start: C=C(C)C(C)(CC)C(=C)O
1. C=C(C)C(C)(CC)C(C)=O; barrier 57.5 ± 0.4 kcal/mol  ([1,3] hydrogen shift)
2. CC[C@@]1(C)[C@@]2(C)CC[C@@]12O; barrier 78.4 ± 2.1 kcal/mol
3. C=C(C)C1(C)CC1=O.CC; barrier 80.0 ± 0.4 kcal/mol  (loss of ethane)
4. C#CC(C)(CC)C(=C)C.O; barrier 82.4 ± 0.4 kcal/mol  (loss of water)
5. C=C(C)C(C)CC.C=C=O; barrier 87.4 ± 0.4 kcal/mol  (loss of ketene)